Computed reactions, easiest found (electronic energies, gas phase; relative to separate molecules; products apart, ions in contact; closed-shell steps only)

reaction, barrier, reaction energy (kJ/mol)
C=N[C@@H]1OC[C@@H](C)O1 >> C/N=C\OC(C)C=O  289 ± 2  5 ± 2
C=N[C@@H]1OC[C@@H](C)O1 >> C/N=C\OCC(C)=O  291 ± 2  -9 ± 2
C=N[C@@H]1OC[C@@H](C)O1 >> C=NC(=O)OCCC  399 ± 9  -68 ± 2
CB1CCC1F.CCN1C=C1 >> CC/N=C/[C@@H]1B(C)CC[C@@H]1F  12 ± 3  -462 ± 3
CB1CCC1F.CCN1C=C1 >> CC([N+]1=CC1)[B-]1(C)CCC1F  195 ± 3  -99 ± 3
C=C1CC(C)(/C=C(/N)O)C1 >> C=C(C)C/C(C)=C/C(N)=O  155 ± 3  -132 ± 3
C=C1CC(C)(/C=C(/N)O)C1 >> C=C(C)C/C(C)=C\C(N)=O  162 ± 3  -136 ± 3
C=C1CC(C)(/C=C(/N)O)C1 >> C=C1CC(C)(C=C=O)C1.N  164 ± 3  57 ± 3
C=C1CC(C)(/C=C(/N)O)C1 >> C=C=C.CC(C)=CC(N)=O  331 ± 3  22 ± 3
C/[O+]=C/C(C)(C)C >> COC(C)[C+](C)C  78 ± 1  72 ± 1
C/[O+]=C/C(C)(C)C >> COCC[C+](C)C  164 ± 1  67 ± 1
C/[O+]=C/C(C)(C)C >> C[O+]1CCC1(C)C  164 ± 1  26 ± 1
C/[O+]=C/C(C)(C)C >> C.CC(C)(C)C#[O+]  307 ± 1  -8 ± 1
CC[C@@H](N)O[C@H](N)O >> CCC(N)OC=O.N  181 ± 2  -13 ± 2
CC[C@@H](N)O[C@H](N)O >> CCC=N.NC(O)O  211 ± 2  65 ± 2
CC[C@@H](N)O[C@H](N)O >> CCC(N)OC=N.O  257 ± 2  39 ± 2
CO/C(Br)=C(Cl)\C=C\O >> CO[C@@]1(Br)C(Cl)=C[C@H]1O  150 ± 3  19 ± 3
CO/C(Br)=C(Cl)\C=C\O >> CO/C(Br)=C(/Cl)CC=O  256 ± 3  -18 ± 3
CO/C(Br)=C(Cl)\C=C\O >> COC(Br)=C=CC=O.Cl  281 ± 3  107 ± 3
CO/C(Br)=C(Cl)\C=C\O >> C=[O+][C-](Br)/C(Cl)=C\CO  290 ± 3  207 ± 3